Loss of nitrogen, calculated barrier and reaction energy (electronic energies, gas phase; products apart; closed-shell steps only)

barrier, reaction energy in kcal/mol
NC(F)N1CON=N1>>N#N.NC(F)NC=O  28.1 ± 0.6  -90.1 ± 0.6
C=CC1CCN=N1>>C=CC1CC1.N#N  36.2 ± 2.1  -29.1 ± 0.5
C=C(C)C1CCN=N1>>C=C(C)C1CC1.N#N  36.8 ± 2.1  -28.1 ± 0.6
c1ccc(C2CCN=N2)cc1>>N#N.c1ccc(C2CC2)cc1  38.2 ± 0.8  -28.7 ± 0.8
SC1CCN=N1>>N#N.SC1CC1  38.7 ± 0.5  -27.9 ± 0.4
NC(=O)C1CCN=N1>>N#N.NC(=O)C1CC1  39.0 ± 0.6  -29.1 ± 0.6
O=C1N=NC(Cl)=C2C=C12>>N#N.O=C=C1C2=C(Cl)C12  59.1 ± 2.1  -19.4 ± 0.8
O=C1CC=CN=N1>>N#N.O=C1C=CC1  61.9 ± 0.5  -34.0 ± 0.5